Easiest calculated reactions found for C#COc1ccccc1, by partner (gas phase, electronic energies; relative to the pair in contact; products in contact; ±0.8 kcal/mol)

cyanomethanide: [CH-]=C(CC#N)Oc1ccccc1, barrier 7.4 kcal/mol, ΔE -25.6 kcal/mol
methanethiolate: [CH-]=C(Oc1ccccc1)SC, barrier 9.9 kcal/mol, ΔE -5.2 kcal/mol
acetylium: C=C=O.C=C=[O+]c1ccccc1, barrier 12.4 kcal/mol, ΔE 1.5 kcal/mol
nitronium: C#CO[C@@]12C=C[C@@H](C=C1)O[N+]2=O, barrier 15.8 kcal/mol, ΔE 9.1 kcal/mol
methoxymethyl cation: C#C[O+](C)c1ccccc1.C=O, barrier 54.6 kcal/mol, ΔE 18.4 kcal/mol